Easiest computed reactions found for FC(F)[SiH2]Cl, by partner (gas phase, electronic energies; reactants and products apart; closed-shell steps only)

| partner | products | barrier (kcal/mol) | reaction energy (kcal/mol) |
|---|---|---|---|
| methanol | CO[SiH2]C(F)F.Cl | 10.5 ± 0.5 | -0.7 ± 0.5 |
| hydroxyborane | FC(F)[SiH2][OH+][BH2-]Cl | 12.2 ± 0.5 | -0.2 ± 0.5 |
| acetic acid | CC(O)(Cl)O[SiH2]C(F)F | 24.6 ± 0.6 | 5.9 ± 0.6 |
| pyrrole | FC(F)[Si@H](Cl)[C@H]1C=CCN1 | 32.2 ± 0.7 | -1.3 ± 0.7 |
| methyl vinyl ether | COCC[SiH](Cl)C(F)F | 33.6 ± 0.6 | -32.5 ± 0.6 |
| hydrogen chloride | FC(F)[SiH](Cl)Cl.[H][H] | 33.9 ± 0.5 | -19.4 ± 0.4 |
| pyridine | FC(F)[Si@H](Cl)[C@H]1C=CCN=C1 | 38.2 ± 0.8 | -0.4 ± 0.8 |
| nitric acid | O=[N+]([O-])Cl.O[SiH2]C(F)F | 41.1 ± 0.8 | -1.0 ± 0.6 |
| silane | FC(F)[SiH3].[SiH3]Cl | 43.6 ± 0.4 | 0.6 ± 0.4 |
| hydroxylamine | N.O[SiH](Cl)C(F)F | 66.4 ± 2.1 | -83.3 ± 0.5 |